Calculated reactions and barriers (gas phase, electronic energies; reactants and products apart; closed-shell steps only; from a machine-learned potential, ±0.7 kcal/mol)

reactant: CP(SN)/C(=C/[CH:2](C)[NH2:3])[CH3:1]
product: CP(SN)C(/C=[CH:2]\C)=[CH2:1].[NH3:3]
bonds: broken C1–H4, C2–N3; formed N3–H4
barrier: 58.2 kcal/mol
reaction energy: 15.7 kcal/mol

reactant: C/C(P(C)SN)=[CH:1]\C(C)[NH2:2]
product: C/C(P(C)SN)=[C-:1]\C(C)[NH3+:2]
bonds: broken C1–H3; formed N2–H3
barrier: 69.6 kcal/mol
reaction energy: 62.0 kcal/mol

reactant: C/C(=C\[CH:1]([CH3:2])[NH2:3])P(C)SN
product: C/C(=C\[CH:1]=[CH2:2])P(C)SN.[NH3:3]
bonds: broken C1–N3, C2–H4; formed N3–H4
barrier: 74.3 kcal/mol
reaction energy: 12.4 kcal/mol

reactant: C/C(=C\C(C)N)[P:1]([CH3:2])[S:3][NH2:4]
product: C/C(=C\C(C)N)[P:1]([S:3][CH3:2])[NH2:4]
bonds: broken P1–C2, S3–N4; formed P1–N4, C2–S3
barrier: 74.6 kcal/mol
reaction energy: -16.0 kcal/mol

reactant: C/C(P(C)SN)=[CH:1]\[CH:2](C)[NH2:3]
product: CC(P(C)SN)=[CH2:1].C[CH:2]=[NH:3]
bonds: broken C1–C2, N3–H4; formed C1–H4
barrier: 103.3 kcal/mol
reaction energy: 19.3 kcal/mol

reactant: C/C(=C\[CH:1]([CH3:2])[NH2:3])P(C)SN
product: C/C(=C\[CH:1]=[NH:3])P(C)SN.[CH4:2]
bonds: broken C1–C2, N3–H4; formed C2–H4
barrier: 106.1 kcal/mol
reaction energy: 14.1 kcal/mol

reactant: CON[CH:1]1CC1.NC(=S)O[CH:3]=[CH2:2]
product: CON[C:1]1([CH:3](OC(N)=S)[CH3:2])CC1
bonds: broken C1–H4; formed C1–C3, H4–C2
barrier: 85.0 kcal/mol
reaction energy: -30.7 kcal/mol

reactant: CC/C(=N/C(N(C)N)=[O:2])[CH3:1]
product: CCC(/N=C(/N(C)N)[OH:2])=[CH2:1]
bonds: broken C1–H3; formed O2–H3
barrier: 33.1 kcal/mol
reaction energy: 15.2 kcal/mol

reactant: CC/C(=N/C(=O)[N:2](C)N)[CH3:1]
product: CCC(/N=C(/[O-])[NH+:2](C)N)=[CH2:1]
bonds: broken C1–H3; formed N2–H3
barrier: 47.4 kcal/mol
reaction energy: 30.4 kcal/mol

reactant: CC/C(C)=N/[C:1](=O)[N:2](N)[CH3:3]
product: CC/C(C)=N/[CH:1]=O.N[N:2]=[CH2:3]
bonds: broken C1–N2, C3–H4; formed C1–H4
barrier: 91.5 kcal/mol
reaction energy: 30.9 kcal/mol

reactant: O[CH:1]([Cl:2])[C:3]1=C=COC[BH:4]1
product: O[CH:1]=[C:3]=C=COC[BH:4][Cl:2]
bonds: broken C1–Cl2, C3–B4; formed Cl2–B4
barrier: 7.8 kcal/mol
reaction energy: -22.6 kcal/mol

reactant: C1=[C:4]=C([CH:2]([OH:1])[Cl:3])[BH:5]CO1
product: C1=[O+]C[BH-:5]([Cl:3])C([CH:2]=[O:1])=[CH:4]1
bonds: broken O1–H6, C2–Cl3; formed Cl3–B5, C4–H6
barrier: 17.7 kcal/mol
reaction energy: -55.2 kcal/mol

reactant: OC(Cl)[C:1]1=[C:2]=COC[BH:3]1
product: O[C@@H](Cl)[C@H:1]1[C:2]2=COC[B:3]12
bonds: broken B3–H4; formed C1–H4, C2–B3
barrier: 45.4 kcal/mol
reaction energy: 6.1 kcal/mol